Calculated reactions, lowest barriers found (electronic energies, gas phase; relative to separate molecules; products apart, ions in contact; closed-shell steps only)

Start: CC1=CCC12OCS2

| product | barrier (eV) | reaction energy (eV) | kind |
|---|---|---|---|
| C=S.CC1=CCC1=O | 1.42 ± 0.03 | 0.20 ± 0.03 | retro-[2+2] cycloaddition |
| C=C/C(C)=C1/OCS1 | 1.43 ± 0.03 | -0.47 ± 0.03 | ring opening |
| C=O.CC1=CCC1=S | 1.78 ± 0.02 | 0.30 ± 0.03 | retro-[2+2] cycloaddition |

* * *

Start: CC1NCN1C(=O)S

| product | barrier (eV) | reaction energy (eV) | kind |
|---|---|---|---|
| C/C=N/C/N=C(\O)S | 1.30 ± 0.03 | -0.03 ± 0.03 |  |
| CC1NC[NH+]1C(=O)[S-] | 1.48 ± 0.02 | 0.54 ± 0.02 | [1,3] hydrogen shift |
| C/C=[NH+]/C/N=C(\[O-])S | 1.50 ± 0.02 | 0.85 ± 0.03 | ring opening |
| C/C=N\C/N=C(\O)S | 1.55 ± 0.03 | 0.10 ± 0.02 |  |
| C/C=[NH+]/C/N=C(/[O-])S | 1.73 ± 0.03 | 0.91 ± 0.03 | ring opening |
| C=[NH+]C(C)/N=C(/[O-])S | 1.85 ± 0.03 | 1.04 ± 0.03 | ring opening |
| C/C=N/C(=O)S.C=N | 2.02 ± 0.03 | 0.65 ± 0.02 | retro-[2+2] cycloaddition |
| C/C=N/CNC(=O)S | 3.48 ± 0.02 | -0.57 ± 0.02 |  |

* * *

Start: C#CN1OC1N

| product | barrier (eV) | reaction energy (eV) | kind |
|---|---|---|---|
| C#CN(N)C=O | 1.51 ± 0.09 | -1.60 ± 0.02 |  |

* * *

Start: C[C@H](F)[C@@H](N)C(C)(C)C

| product | barrier (eV) | reaction energy (eV) | kind |
|---|---|---|---|
| C=CC(N)C(C)(C)C.F | 2.58 ± 0.03 | 0.68 ± 0.03 | loss of hydrogen fluoride |
| C/C=C(/N)C(C)(C)C.F | 2.87 ± 0.03 | 0.63 ± 0.03 | loss of hydrogen fluoride |
| CC(C)C.CC(F)C=N | 4.39 ± 0.03 | 0.83 ± 0.03 |  |
| CC(F)C(=N)C(C)(C)C.[H][H] | 4.50 ± 0.03 | 1.25 ± 0.03 | loss of hydrogen |
| CC(C)(C)C=N.CCF | 4.55 ± 0.03 | 0.82 ± 0.03 |  |

* * *

Start: C=C(C)CC(C)CO

| product | barrier (eV) | reaction energy (eV) | kind |
|---|---|---|---|
| CC1COC(C)(C)C1 | 2.27 ± 0.01 | -0.54 ± 0.01 |  |
| C[C@H]1COC[C@@H](C)C1 | 3.14 ± 0.01 | -0.50 ± 0.01 |  |
| C[C@H]1COC[C@H](C)C1 | 3.20 ± 0.01 | -0.45 ± 0.01 |  |
| C=C(C)CC(=C)C.O | 3.29 ± 0.01 | 0.45 ± 0.01 | loss of water |
| C[C@H](CO)[C@H]1C[C@H]1C | 3.45 ± 0.09 | 0.36 ± 0.01 |  |
| C=C(C)/C=C/C.CO | 3.93 ± 0.09 | 0.97 ± 0.01 | loss of methanol |
| C[C@H]1CC[C@](C)(O)C1 | 4.07 ± 0.09 | -0.77 ± 0.01 |  |
| C=C1CCC(C)C1.O | 4.08 ± 0.09 | -0.12 ± 0.01 | loss of water |
| C=C(C)CCC.C=O | 4.10 ± 0.01 | 0.90 ± 0.01 | loss of formaldehyde |
| CC1(C)CC(CO)C1 | 4.29 ± 0.01 | 0.18 ± 0.01 |  |
| C[C@H]1CC[C@@H](CO)C1 | 4.68 ± 0.02 | -0.53 ± 0.01 |  |

* * *

Start: B1C2=C1SC2.O=C(P)C1=CC1

| product | barrier (eV) | reaction energy (eV) | kind |
|---|---|---|---|
| PC1=C2CC2C2=C(BO1)CS2 | 0.66 ± 0.03 | -4.80 ± 0.03 |  |

* * *

Start: CC1=C(/C=C(/C)F)C1Cl

| product | barrier (eV) | reaction energy (eV) | kind |
|---|---|---|---|
| CC1=CC/1=C\C(C)(F)Cl | 1.35 ± 0.03 | 0.42 ± 0.03 | [1,5] shift of a group |
| CC(F)=C=C1C=C1C.Cl | 1.89 ± 0.03 | 1.94 ± 0.03 | loss of hydrogen chloride |
| C=C1/C(=C\[C@H](C)F)[C@H]1Cl | 2.44 ± 0.03 | 0.49 ± 0.03 | [1,5] hydrogen shift |
| C=CC(/C=C(/C)F)=C/Cl | 3.01 ± 0.03 | -0.85 ± 0.03 |  |
| C=C(F)/C=C1\[C@H](C)[C@H]1Cl | 3.08 ± 0.03 | -0.02 ± 0.03 | [1,5] hydrogen shift |
| C=C=CC1=C(C)C1Cl.F | 3.27 ± 0.03 | 1.32 ± 0.03 | loss of hydrogen fluoride |

* * *

Start: C#C/C(OCC)=C(/C)O

| product | barrier (eV) | reaction energy (eV) | kind |
|---|---|---|---|
| C=C=C(OCC)C(C)=O | 1.61 ± 0.02 | -0.40 ± 0.02 | [1,5] hydrogen shift |
| C#CC(=O)C(C)O.C=C | 2.15 ± 0.02 | 0.59 ± 0.02 | loss of ethylene |

* * *

Start: C=CC(=O)C1=C(C)CCN1

| product | barrier (eV) | reaction energy (eV) | kind |
|---|---|---|---|
| CC1=C2C([O-])=CC[NH+]2CC1 | 1.60 ± 0.03 | 1.14 ± 0.03 | ring closure (ring of 5) |
| C=C1CCNC12CCC2=O | 2.79 ± 0.09 | 0.27 ± 0.03 |  |

* * *

Start: CC(N)(N=O)C(C)(C)OOBr

| product | barrier (eV) | reaction energy (eV) | kind |
|---|---|---|---|
| CC(C)=O.CC(N)=[N+]=O.[O-]Br | 1.17 ± 0.09 | -0.40 ± 0.10 |  |

* * *

Start: CNNBC#CSN

| product | barrier (eV) | reaction energy (eV) | kind |
|---|---|---|---|
| C/N=[NH+]\[BH-]=C=CSN | 2.50 ± 0.02 | 1.17 ± 0.02 | [1,5] hydrogen shift |
| CNN/[BH-]=C\C#S#[NH+] | 3.13 ± 0.02 | 1.31 ± 0.02 | [1,4] hydrogen shift |
| C=N.NBC#CSN | 3.97 ± 0.02 | -0.30 ± 0.02 |  |

* * *

Start: CC(C)C(C)P(O)CBr

| product | barrier (eV) | reaction energy (eV) | kind |
|---|---|---|---|
| CC(C)C(C)CP(O)Br | 2.40 ± 0.03 | -0.84 ± 0.03 |  |
| CCC(C)C.O=PCBr | 3.07 ± 0.03 | 0.98 ± 0.03 |  |
| CBr.CC(C)C(C)P=O | 3.18 ± 0.03 | 0.94 ± 0.03 | loss of bromomethane |
| C.CC(C)/C=[P+](\[O-])CBr | 3.39 ± 0.03 | 1.09 ± 0.03 | loss of methane |